Computed reactant, transition state and product (electronic energies, gas phase; machine-learned potential, ±0.6 kcal/mol)

COC1OC=CN1C → COC1OC[C]N1C ([1,2] hydrogen shift)

Reactant (Å):
C 1.48 0.64 -1.84
O 0.73 0.69 -0.63
C -0.23 -0.33 -0.56
O 0.38 -1.60 -0.43
C 0.39 -1.87 0.94
C -0.41 -1.02 1.58
N -1.01 -0.17 0.63
C -1.37 1.18 1.03
H 2.05 -0.28 -1.91
H 0.81 0.72 -2.71
H 2.15 1.49 -1.82
H -0.82 -0.33 -1.48
H 0.97 -2.71 1.26
H -0.66 -0.97 2.62
H -1.90 1.66 0.21
H -0.51 1.79 1.30
H -2.05 1.12 1.88

Transition state (Å), 54.6 kcal/mol above it:
C 1.50 0.50 -1.94
O 0.94 0.65 -0.65
C -0.13 -0.22 -0.42
O 0.31 -1.56 -0.27
C 0.25 -1.81 1.09
C -0.33 -0.78 1.83
N -0.74 0.08 0.84
C -1.32 1.38 1.08
H 1.96 -0.48 -2.06
H 0.73 0.64 -2.71
H 2.25 1.28 -2.05
H -0.81 -0.18 -1.27
H 0.78 -2.68 1.44
H -0.93 -1.93 1.74
H -2.07 1.60 0.32
H -0.57 2.17 1.07
H -1.80 1.36 2.05

Product (Å), at 21.7 kcal/mol:
C 1.47 0.37 -1.91
O 0.93 0.57 -0.62
C -0.21 -0.20 -0.40
O 0.02 -1.55 -0.30
C 0.00 -1.88 1.11
C -0.59 -0.72 1.85
N -0.72 0.18 0.92
C -1.22 1.53 1.12
H 1.84 -0.65 -2.02
H 0.72 0.56 -2.68
H 2.29 1.07 -2.02
H -0.94 -0.01 -1.20
H 1.02 -2.06 1.47
H -0.58 -2.79 1.24
H -2.03 1.73 0.42
H -0.42 2.24 0.95
H -1.58 1.60 2.14

Changing bonds at start, saddle and product (Å; atoms numbered as listed): C6–H14 1.07, 1.30, 2.15; C5–H14 2.18, 1.36, 1.09